Computed reactions, easiest found (gas phase, no zero-point energy; products apart)

**C=C(F)[C@@](C)(N)[C@@H](C)[SiH3]**
- C=C(F)/C(C)=C/C.N[SiH3]: activation energy 191 ± 3 kJ/mol, ΔE = -1 ± 3 kJ/mol
- C/C(N)=C(\C)F.C=C[SiH3]: activation energy 236 ± 3 kJ/mol, ΔE = 82 ± 3 kJ/mol
- C#C[C@@](C)(N)[C@@H](C)[SiH3].F: activation energy 308 ± 3 kJ/mol, ΔE = 117 ± 3 kJ/mol
- C=C(F)C(=C)C(C)[SiH3].N: activation energy 308 ± 3 kJ/mol, ΔE = 61 ± 3 kJ/mol
- C[C@@H]([SiH3])[C@]1(C)N[C@]1(C)F: activation energy 332 ± 3 kJ/mol, ΔE = 26 ± 3 kJ/mol
- C[C@@H]([SiH3])[C@]1(C)N[C@@]1(C)F: activation energy 339 ± 3 kJ/mol, ΔE = 25 ± 3 kJ/mol
- C=C(F)C(C)=N.CC[SiH3]: activation energy 413 ± 3 kJ/mol, ΔE = 62 ± 3 kJ/mol

* * *

**C[C@@H](Br)S/C=C/[C@H]1CO1**
- Br.C=CS/C=C/C1CO1: activation energy 176 ± 3 kJ/mol, ΔE = 91 ± 3 kJ/mol
- C[C@@H](Br)S[C@H]1C=CCO1: activation energy 189 ± 9 kJ/mol, ΔE = -94 ± 3 kJ/mol
- C[C@@H](Br)S[C@@H]1C=COC1: activation energy 219 ± 3 kJ/mol, ΔE = -96 ± 3 kJ/mol
- C=CBr.S=CCC1CO1: activation energy 221 ± 3 kJ/mol, ΔE = 112 ± 3 kJ/mol